Easiest reactions found, calculated (gas phase, no zero-point energy; reactants and products apart; machine-learned potential, ±0.7 kcal/mol)

Start: CN1NC=NNO1.O=C1C=C1CO
- Cn1o[nH]ncn1C1(CO)CC1=O: barrier 33 kcal/mol, energy change -29 kcal/mol  (addition)
- Cn1ncn([C@@H]2C(=O)[C@H]2CO)[nH]o1: barrier 39 kcal/mol, energy change -28 kcal/mol  (addition)

Start: C=NC1=CB1.CSC(N)O
- C=NC1=CB1OC(N)SC.[H][H]: barrier 32 kcal/mol, energy change -16 kcal/mol
- C=[BH-]C#[N+]COC(N)SC: barrier 46 kcal/mol, energy change -10 kcal/mol
- C=N[C@@]1(O[C@H](N)SC)BC1: barrier 58 kcal/mol, energy change +6 kcal/mol  (addition)
- C=[BH-]C#[N+]CCSC(N)O: barrier 70 kcal/mol, energy change -19 kcal/mol

Start: C=CC(=C)C/N=C\CS
- C=C=CCC(CS)N=C: barrier 42 kcal/mol, energy change +12 kcal/mol  ([3,3] sigmatropic shift)
- SC/C=N\CC1=CCC1: barrier 48 kcal/mol, energy change +10 kcal/mol  (ring closure (ring of 4))
- C=C/N=C/C(=C)C=C.S: barrier 59 kcal/mol, energy change +12 kcal/mol  (loss of hydrogen sulfide)
- C#CC=C.C=NCCS: barrier 73 kcal/mol, energy change +37 kcal/mol

Start: C/C(N)=C(/C)Cl.S=C1C=CC1
- C=C(N)[C@@](C)(Cl)S[C@@H]1C=CC1: barrier 25 kcal/mol, energy change -14 kcal/mol  (addition)
- CC(=N)[C@@](C)(Cl)[C@H]1CCC1=S: barrier 27 kcal/mol, energy change -31 kcal/mol  (addition)
- C=C(Cl)C(C)(N)C1CC(=S)C1: barrier 28 kcal/mol, energy change -22 kcal/mol  (addition)
- C[C@@]1(Cl)SC2=C[C@@H](C2)[C@@]1(C)N: barrier 37 kcal/mol, energy change +14 kcal/mol  ([4+2] cycloaddition)

Start: CC(CO)NS.O=CC1=CNC1
- CC(CO)[NH+]([S-])C(O)C1=CNC1: barrier 14 kcal/mol, energy change -1 kcal/mol  (addition)
- C[C@@](CO)(NS)[C@H]1NC/C1=C/O: barrier 54 kcal/mol, energy change -15 kcal/mol  (addition)
- C[C@@H](NS)[C@@H](O)[C@@H]1NC/C1=C/O: barrier 60 kcal/mol, energy change -15 kcal/mol  (addition)

Start: O=C1CCPCO1
- C=PCCC(=O)O: barrier 54 kcal/mol, energy change +3 kcal/mol
- OC1=CCPCO1: barrier 68 kcal/mol, energy change +17 kcal/mol  ([1,3] hydrogen shift)
- O=CCCPC=O: barrier 71 kcal/mol, energy change +21 kcal/mol
- O=C=CCPCO: barrier 74 kcal/mol, energy change +32 kcal/mol
- O=CCCP1CO1: barrier 87 kcal/mol, energy change +22 kcal/mol